Calculated relative energies of isomers, kJ/mol (electronic energies, gas phase; best shapes found; machine-learned potential, ±3 kJ/mol)

isomer,energy
CCC(C)(C)C(=N)CN,0
CC[C@]1(C)C[C@]1(N)CN,56
CC[C@]1(C)[CH-][C@]1([NH3+])CN,334